Isomers, calculated energies in kJ/mol (gas phase, electronic energies; best shapes found; ±3 kJ/mol)

CNC1(OC)CCCO1 < CCCO/C(=N/C)OC < C/N=C(/CCCO)OC < CN/C(=C/CCO)OC
0, 11, 28, 62

CO/C(CCF)=N\CCC(C)=O < C=C1CCNC(CCF)(OC)O1 < CO/C(=C/CF)NCCC(C)=O < CO/C(CCF)=N\C/C=C(\C)O < C=NC(CCF)(OC)OC(=C)C < COC(C)(O)C[CH-][N+]#CCCF
0, 23, 24, 47, 95, 168

O[C@H](Cl)[C@@H]1NCC[C@H]1P < OCNCC(P)/C=C/Cl < ON1CC[C@H](P)C[C@@H]1Cl < ONCCC(P)/C=C/Cl
0, 102, 126, 219

C=C(CC)C1=CNBC1 < CCC1CBC=C1C=N < CCC1=C(C=N)CBC1 < CCC1=C2C=[NH+][BH2-]C2C1 < B/C=C(/C=N)C(=C)CC
0, 113, 124, 217, 232

C[Si@@]1(Cl)CCC[C@@H]1N < N[C@H]1CCCC[Si@H]1Cl < N[C@H]1CCC[Si@H]1CCl
0, 33, 186

CCC(C)=C=C(S)C=O < CC/C(C)=C1/S/C1=C\O < CCC(C)C1=C(C=O)S1 < CC1=C(/C(S)=C\O)C1C
0, 46, 78, 96